Computed reactions, easiest found (electronic energies, gas phase; products in contact; from a machine-learned potential, ±0.5 kcal/mol)

Reactions of CO/C(COC(F)(F)F)=N\[OH2+]
* C[OH+]/C(COC(F)(F)F)=N\O, ΔE 2.2 kcal/mol; barrier 8.3 kcal/mol  ([1,4] hydrogen shift)
Reactions of C/C(=N/[OH2+])C(C)C
* C[N+]#CC(C)C.O, ΔE -52.0 kcal/mol; barrier 3.9 kcal/mol  (loss of water)
* C/C(=[NH+]/O)C(C)C, ΔE -26.8 kcal/mol; barrier 32.0 kcal/mol  ([1,2] hydrogen shift)
* C.C/C=C(/C)N=[OH+], ΔE 34.5 kcal/mol; barrier 36.9 kcal/mol  (loss of methane)